Loss of methylamine: 6 computed examples (gas phase, electronic energies; products apart; closed-shell steps only; ±0.6 kcal/mol)

(barrier, reaction energy; kcal/mol)
- COC(=N)CN → CN.COC#N: 112.7, +30.7
- CC[C@H]([SiH2]C)[C@@H](C)NC → C=CC(CC)[SiH2]C.CN: 72.9, +18.8
- N=C(CN)OCC(N)=O → CN.N#COCC(N)=O: 109.2, +28.8
- CO[C@H](C)[C@H](C)[C@H](O)CN → CN.CO[C@H](C)[C@H](C)C=O: 93.2, +17.7
- CCOC(NC)/C(C)=N/C → C=N/C(C)=C\OCC.CN: 78.4, +22.1
- C=C1CCOC1(O)CN → C=C1CCOC1=O.CN: 85.8, +5.2